Computed reactions and their energies (gas phase, electronic energies; products apart; closed-shell steps only; ±0.02 eV)

Cl[C@@:3]1([CH3:4])C[C@H:2]1C=[CH2:1] → Cl[C:3](C/[CH:2]=C/[CH3:1])=[CH2:4] (rearrangement): broken C2-C3, C4-H5; formed C1-H5; energy change -0.31 eV

C=C[C@@H]1C[C@:1]1([CH3:2])[Cl:3] → C=CC1C[C:1]1=[CH2:2].[ClH:3] (loss of hydrogen chloride): broken C1-Cl3, C2-H4; formed Cl3-H4; energy change 1.30 eV

C=C[C@@H]1[CH2:1][C@:2]1(C)[Cl:3] → C=CC1[CH:1]=[C:2]1C.[ClH:3] (loss of hydrogen chloride): broken C1-H4, C2-Cl3; formed Cl3-H4; energy change 1.73 eV